Addition: 15 computed examples (gas phase, electronic energies; relative to separate molecules; closed-shell steps only; from a machine-learned potential)

barrier, reaction energy in kcal/mol
BO.CS(=O)(=O)Cl | C[SH](=O)(Cl)OBO | 26 ± 1 | 9 ± 1
C=CC=C(O)O.N=C1CC=CP1 | C=CCC(O)(O)Nc1ccc[pH]1 | 35 ± 1 | -27 ± 1
C=CO.O=S(=O)(Cl)Cc1ccco1 | C[C@H](O)[C@H]1C=CO/C1=C/S(=O)(=O)Cl | 36 ± 1 | -9 ± 1
C#[N+][O-].N#CCCS(=O)(=O)Cl | O=S(=O)(Cl)CCC#[N+]/C=N\[O-] | 39 ± 2 | 38 ± 2
C#CCS(=O)(=O)Cl.C=CC(=C)C | C#CC=S(=O)(Cl)OC(C)C(=C)C | 45 ± 1 | 23 ± 1
CCO.O=S(=O)(Cl)Cc1ccco1 | CCOS(=O)(O)(Cl)Cc1ccco1 | 46 ± 1 | 31 ± 1
Br.CC(=O)CCS(=O)(=O)Cl | CC(=O)CCS(=O)(O)(Cl)Br | 49 ± 1 | 43 ± 1
C=P.O=S(=O)(Cl)C[SiH3] | O=S(Cl)(=C[SiH3])OCP | 51 ± 1 | 24 ± 1
C=CC(=C)C.O=S(=O)(Cl)CCCO | CC(C)=CCC(O)CCS(=O)(=O)Cl | 54 ± 2 | -27 ± 1
C=CC=C.NCCS(=O)(=O)Cl | C=CC(C)OS(=O)(Cl)=CCN | 55 ± 1 | 30 ± 1
C=CC=C.N#CCS(=O)(=O)Cl | C=CCCOS(=O)(Cl)=CC#N | 56 ± 1 | 23 ± 1
C=CC(=C)OC.O=S(=O)(Cl)CCF | C/C=C(\CC(F)CS(=O)(=O)Cl)OC | 58 ± 2 | -24 ± 1
C#CC(=C)CS.C1CC1N1CS1 | C=C=C(CS)C[C@H]1C[C@@H]1N1CS1 | 68 ± 1 | -26 ± 1
O=S(=O)(Cl)CC1CC1.c1cc[nH]c1 | O=S(=O)(Cl)CC1(C2C=CCN2)CC1 | 71 ± 1 | 3 ± 1
C=COC.CP(C)CS(=O)(=O)Cl | COCCCP(C)CS(=O)(=O)Cl | 94 ± 1 | -18 ± 1